Isomers by computed energy, eV (electronic energies, gas phase; best shapes found; ±0.02 eV)

CC(O)C(N)(N)SN  0.00
CC(ON)C(N)(N)S  1.60
C[C@@H](ON)[C@](N)([NH3+])[S-]  2.09